Easiest reactions found, calculated (gas phase, no zero-point energy; products apart; machine-learned potential, ±0.5 kcal/mol)

Reactions of CC=C=C=C(C)OC=O
→ CC=C=C(C=O)C(C)=O: activation energy 40 kcal/mol, reaction energy -17 kcal/mol
→ CC(=O)C#CC(C)C=O: activation energy 55 kcal/mol, reaction energy -10 kcal/mol
→ C=C=C=C=CC.O=CO: activation energy 58 kcal/mol, reaction energy 22 kcal/mol